Lowest calculated barriers found (gas phase, electronic energies; products apart; closed-shell steps only; from a machine-learned potential)

product, barrier, reaction energy (kcal/mol)

Reactions of O=C1C[C@@H]2CCO[C@H]12
C1=COCC1.C=C=O	51.1 ± 0.3	21.9 ± 0.3  (retro-[2+2] cycloaddition)
OC1=C[C@@H]2CCO[C@H]12	83.1 ± 0.3	10.6 ± 0.3
C=C[C@H]1CC(=O)[C@H]1O	83.7 ± 0.3	9.3 ± 0.3
C=C[C@H]1C[C@]1(O)C=O	88.7 ± 0.3	11.9 ± 0.3


Reactions of C/C(N)=C(\CF)C(C)(N)CCl
C=C(C(C)=N)C(C)(N)CCl.F	55.4 ± 0.8	9.6 ± 0.8  (loss of hydrogen fluoride)
CC(=N)/C(CF)=C(\C)N.CCl	59.1 ± 0.8	17.9 ± 0.8  (loss of chloromethane)
C=C(CCl)/C(CF)=C(/C)N.N	72.8 ± 0.8	18.8 ± 0.8  (loss of ammonia)
CC(=N)/C(CF)=C(/C)N.CCl	81.5 ± 0.8	10.6 ± 0.8  (loss of chloromethane)
C[C@@H](N)[C@@]1(CF)N[C@@]1(C)CCl	101.2 ± 0.8	18.9 ± 0.8